Computed reactions, easiest found (gas phase, no zero-point energy; relative to separate molecules; products apart, ions in contact; closed-shell steps only; machine-learned potential)

reaction, reaction energy, barrier (kcal/mol)
C[C@H]1C=C(Cl)[C@]1(C)Cl>>C/C=C/C(Cl)=C(\C)Cl  -6.2 ± 0.6  33.1 ± 0.6
[BH3-][O+](C)C(=O)COC(=O)OC>>BOC.COC(=O)OCC=O  -18.6 ± 0.8  17.1 ± 0.8
[BH3-][O+](C)C(=O)COC(=O)OC>>BOC(=O)COC(=O)OC.C  -41.2 ± 0.8  57.1 ± 0.8
[BH3-][O+](C)C(=O)COC(=O)OC>>[BH3-][O+](C)/C(O)=C\OC(=O)OC  21.0 ± 0.8  75.4 ± 0.8
C=C1[C@]2(C)C=C(C2)N[C@@]1(C)[SiH3]>>C=C1C=C(C)C(=C)C(C)([SiH3])N1  -66.0 ± 0.8  17.4 ± 0.8
C=C1[C@]2(C)C=C(C2)N[C@@]1(C)[SiH3]>>C=C1[C@@]2(C)CC=C2N[C@@]1(C)[SiH3]  -33.6 ± 0.8  24.9 ± 0.8
C=C(N)/C(OOC)=C(/S)CCl>>C=C(N)C(=O)C(=[SH+])CCl.C[O-]  3.0 ± 2.1  6.9 ± 2.1
C=C(N)/C(OOC)=C(/S)CCl>>C=C(N)C(=O)C(S)CCl.C=O  -55.5 ± 0.8  8.7 ± 0.8
CS(=O)c1nccc(CC#N)n1>>[CH2-][S+](O)c1nccc(CC#N)n1  27.6 ± 0.8  51.5 ± 0.8
CS(=O)c1nccc(CC#N)n1>>CS[C@]12N=C[C@H](O1)C(CC#N)=N2  22.0 ± 0.8  83.0 ± 0.8
CP1[C@H](N)[C@H]1Cl>>C/P=C/C(N)Cl  -4.6 ± 0.4  24.6 ± 0.4
CP1[C@H](N)[C@H]1Cl>>C=PC(Cl)CN  3.3 ± 0.4  48.8 ± 0.6
C/C=C(/CC#CBr)C(C)C>>C=CC1(C(C)C)C/C1=C\Br  -3.8 ± 0.7  53.5 ± 0.7
C/C=C(/CC#CBr)C(C)C>>C=C=CBr.CC#CC(C)C  27.6 ± 0.7  66.4 ± 0.7
CC(=N)/C(C=O)=N\CO>>C/C(N)=C(C=O)/N=C/O  -21.5 ± 0.6  26.1 ± 0.6
CC(=N)/C(C=O)=N\CO>>CC1(N)OCN=C1C=O  -14.0 ± 0.6  36.4 ± 0.7
CC(=N)/C(C=O)=N\CO>>C=O.CC(=N)C(=N)C=O  14.5 ± 0.6  49.0 ± 0.6
CC(=N)/C(C=O)=N\CO>>CC(=N)[C]NCO.[C-]#[O+]  30.7 ± 0.6  55.0 ± 0.7
CC(=N)/C(C=O)=N\CO>>C=N/C(C=O)=C(/C)NO  31.3 ± 0.6  74.8 ± 0.6
O=C(O)C#CO.S=CO/C=N/Br>>O=C=C(C(=O)O)C(NBr)OC=S  -57.5 ± 0.8  3.5 ± 0.8
O=C(O)C#CO.S=CO/C=N/Br>>O=C=C(C(=O)O)C(S)O/C=N/Br  -58.4 ± 0.8  6.0 ± 0.9
B[C@H]1C[C@H](NC)[C@@H]1N>>C/[NH+]=C/C[BH2-]/C=C/N  -4.4 ± 0.6  33.5 ± 0.6
Cc1ccnc(C(F)F)n1>>C=C1C=CN=C(C(F)F)N1  16.7 ± 0.7  72.6 ± 0.7
Cc1ccnc(C(F)F)n1>>FC(F)C1=N[C@H]2C[C@H]2C=N1  35.6 ± 0.7  90.1 ± 2.2
Cc1ccnc(C(F)F)n1>>CC1=N/C(=C\F)N=CC1F  34.7 ± 0.7  98.5 ± 0.7
Cc1ccnc(C(F)F)n1>>CC1=N/C(=C/F)N=CC1F  34.9 ± 0.7  98.6 ± 0.8
C#Cc1nccc(C(C)(C)C)n1>>CC(C)(C)C1=NC2=C=CC1C=N2  69.7 ± 0.9  81.5 ± 0.9